Calculated start, saddle point and product (gas phase, no zero-point energy; from a machine-learned potential, ±4 kJ/mol)

CS(=O)(=O)OCCN.O=N[O-] → CS(=O)(=O)[O-].NCCON=O (substitution at carbon)

Start (Å)
C 0.323 -0.279 0.591
O -0.555 -0.697 -0.516
S -0.144 -1.972 -1.302
C -1.346 -1.837 -2.579
O -0.420 -3.146 -0.533
O 1.160 -1.830 -1.867
C -0.448 0.705 1.430
N -0.655 1.947 0.698
H 1.213 0.181 0.173
H 0.586 -1.167 1.163
H -2.332 -1.851 -2.129
H -1.173 -0.910 -3.117
H -1.204 -2.697 -3.227
H 0.142 0.833 2.343
H -1.412 0.263 1.690
H 0.242 2.445 0.673
H -1.279 2.539 1.229
O 2.470 1.623 1.851
N 2.786 2.809 1.577
O 1.941 3.459 0.902

Saddle point (Å), 63 kJ/mol above the start
C 0.622 0.170 0.657
O -0.713 -0.735 -0.391
S -0.297 -1.950 -1.157
C -1.433 -1.929 -2.518
O -0.560 -3.167 -0.431
O 1.027 -1.814 -1.710
C -0.364 0.991 1.427
N -0.664 2.235 0.725
H 1.087 0.555 -0.230
H 0.984 -0.752 1.069
H -2.444 -1.970 -2.124
H -1.276 -1.016 -3.085
H -1.226 -2.803 -3.129
H 0.056 1.135 2.426
H -1.275 0.405 1.523
H 0.207 2.754 0.655
H -1.303 2.787 1.281
O 2.333 0.813 1.702
N 2.871 1.958 1.542
O 2.261 2.755 0.816

Product (Å), -77 kJ/mol from the start
C 1.424 1.015 0.037
O -2.179 -0.881 0.370
S -1.467 -1.989 -0.252
C -2.245 -2.185 -1.845
O -1.656 -3.264 0.411
O -0.077 -1.676 -0.557
C 0.357 1.071 1.091
N 0.063 2.462 1.453
H 1.177 1.649 -0.812
H 1.594 -0.006 -0.295
H -3.294 -2.418 -1.686
H -2.141 -1.258 -2.403
H -1.751 -3.000 -2.369
H 0.668 0.456 1.941
H -0.537 0.605 0.681
H 0.806 2.832 2.032
H -0.781 2.487 2.009
O 2.634 1.541 0.662
N 3.731 1.659 -0.144
O 3.567 1.320 -1.274

Bond lengths, start to saddle to product (Å; atoms in order): C1-O2 1.47, 1.92, 4.09; C1-O18 3.13, 2.10, 1.46